[1,4] hydrogen shift, calculated barrier and reaction energy (gas phase, electronic energies; closed-shell steps only)

barrier, reaction energy in kcal/mol
- CC(C)[C@@H]1CO[C@H](N=[N+]=[N-])C1 → CC(C)C1CO/C(=N\N=N)C1: 60.3 ± 0.8, +4.8 ± 0.8
- C=C=C(N)C1(OC)C=N1 → C=C=C([NH-])C1(OC)C=[NH+]1: 61.4 ± 2.1, +53.9 ± 2.1
- CC(N)=C=C=C1NCOC1C → CC([NH-])=C=CC1=[NH+]COC1C: 58.9 ± 0.8, +18.9 ± 0.8
- C=C=C=C(C=S)NOC → C=C=C=C(C=[SH+])[N-]OC: 32.5 ± 2.1, +26.6 ± 2.1
- C=CO/C(=C\C)SS → C=COC(CC)=S=S: 31.1 ± 0.6, +2.5 ± 0.6
- C=C(NS)/C(N)=C/CN → CC(=[NH+]/[S-])/C(N)=C/CN: 51.0 ± 0.7, -3.2 ± 0.6
- C=C[C@@H]1CO[C@@H](N=[N+]=[N-])C1 → C=CC1CO/C(=N\N=N)C1: 60.1 ± 0.8, +5.2 ± 0.7
- O[C@@]1(F)[C@@H]2N[C@@H]21 → [O-][C@]1(F)[C@@H]2[NH2+][C@@H]21: 25.9 ± 0.4, +21.4 ± 0.5
- [N-]=[N+]=N[C@@H]1C[C@@H](CN)CO1 → N=N/N=C1/CC(CN)CO1: 60.6 ± 0.8, +4.8 ± 0.7
- CC(N)=C=C=C1NCOC1C → CC(=[NH2+])C=C=C1[N-]COC1C: 55.8 ± 0.8, +9.6 ± 0.8